Easiest reactions found, calculated (gas phase, no zero-point energy; products apart; closed-shell steps only; ±3 kJ/mol)

{"reactant": "COCN(C)C(=O)CN(C)C", "reactions_kj_mol": [{"product": "C=NC.C=O.CN(C)CC=O", "barrier": 297, "reaction_energy": 214}, {"product": "C=O.CN(C)CC(=O)N(C)C", "barrier": 326, "reaction_energy": 55, "type": "loss of formaldehyde"}]}